Calculated reactions, lowest barriers found (gas phase, electronic energies; products apart; ±1.8 kJ/mol)

From CSC(C)(N)N
  CC(=N)N.CS   Ea = 138 kJ/mol, reaction energy +40 kJ/mol
  CSC(C)=N.N   Ea = 246 kJ/mol, reaction energy +36 kJ/mol
  C=C(N)SC.N   Ea = 304 kJ/mol, reaction energy +73 kJ/mol
  C[NH2+]C(C)(N)[S-]   Ea = 305 kJ/mol, reaction energy +87 kJ/mol
  CC(C)(N)SN   Ea = 335 kJ/mol, reaction energy +17 kJ/mol
  C.CSC(=N)N   Ea = 370 kJ/mol, reaction energy +32 kJ/mol